Addition: 10 computed examples (gas phase, no zero-point energy; relative to separate molecules; closed-shell steps only; from a machine-learned potential)

barrier, reaction energy in eV
- C=P.NC(=O)CS → CPOC(=N)CS: 0.77 ± 0.02, -0.94 ± 0.02
- BO.OCCS → OCCS[BH2-][OH2+]: 0.89 ± 0.02, -0.18 ± 0.02
- C=COC.N#CCCS → COC(C)SCCC#N: 1.67 ± 0.03, -0.94 ± 0.03
- C=C(C)CS.C=[N+](C)[O-] → C=C(C)C(S)CN(C)O: 1.71 ± 0.03, -0.88 ± 0.03
- SCS.c1cc[nH]c1 → SCSC1C=CNC1: 1.89 ± 0.03, 0.09 ± 0.02
- SCc1ccncc1.c1cc[nH]c1 → C1=CNC(SCc2ccncc2)C1: 1.98 ± 0.04, 0.03 ± 0.04
- CS.c1ccoc1 → CSC1C=COC1: 1.99 ± 0.02, -0.24 ± 0.02
- C=C/C=C/OC.O=CCS → C=C=CC(OC)OCCS: 2.19 ± 0.03, 0.32 ± 0.03
- C=CC(=C)OC.CS(=O)CS → C=CC(CSCS(C)=O)OC: 2.53 ± 0.03, -0.69 ± 0.03
- C=CC(=C)C.COC(=O)CS → C=CC(=C)COC(CS)OC: 2.64 ± 0.03, 0.70 ± 0.03